Isomers, calculated energies in kJ/mol (gas phase, electronic energies; best shapes found)

CC(BO)NS < C/C([BH2-]O)=[NH+]/S < C=C([BH2-][OH2+])NS < CC1([NH2+]S)[BH2-]O1
0, 114 ± 2, 181 ± 2, 244 ± 2

---

CCC(=O)OC(C)(N)/C=C/O < C=C[C@@H](O)O[C@](C)(N)/C=C/O < C[C@@H]1O[C@H]1O[C@](C)(N)CC=O < C[C@@H]1O[C@H]1O[C@](C)(N)/C=C/O
0, 125 ± 3, 128 ± 3, 165 ± 3

---

C=C(C)CCC(=O)C=O < C[C@@]12CC[C@@H]([C]OC1)O2 < CC12CCC(=CO1)OC2 < CC12[CH-][O+]=C(CC1)CO2
0, 178 ± 2, 207 ± 2, 261 ± 9

---

CO[C@@H]1S[C@@]1(C)P < COC(S)C(C)=P < C=C(P)C(S)OC
0, 16 ± 2, 27 ± 2